Computed reactions and their energies (gas phase, electronic energies; reactants and products apart; closed-shell steps only; machine-learned potential, ±0.6 kcal/mol)

C=C=C=C=NC1=C(C)C1
→ C=C=C=C/N=C1C=C\1C: energy change -9 kcal/mol  ([1,5] hydrogen shift)
→ C=C=CC#N.CC1=C=C1: energy change 12 kcal/mol
→ C=C=C=C=NC(C)=C=C: energy change -18 kcal/mol
→ C=C=C=C=NC(=C)C=C: energy change -31 kcal/mol


CONSC(=O)CON
→ C=C(O)SNOC.N=O: energy change 37 kcal/mol
→ CONSC(=O)C=O.N: energy change -29 kcal/mol  (loss of ammonia)


C#C/C(=N\C)C(C)(C)Br
→ C=C=C(N=C)C(C)(C)Br: energy change 2 kcal/mol  ([1,5] hydrogen shift)
→ Br.C#C/C(=N\C)C(=C)C: energy change 19 kcal/mol  (loss of hydrogen bromide)
→ C=C(C)Br.C=C=C=NC: energy change 36 kcal/mol
→ C#C/C(=N\C)C(C)CBr: energy change 2 kcal/mol
→ CC(C)(Br)C1=C=CCN1: energy change 14 kcal/mol


C=CP(O)CC.COSC(O)P
→ CCP(O)CCOC(P)SOC: energy change -14 kcal/mol  (addition)
→ CCP(O)[C@H](C)O[C@@H](P)SOC: energy change -16 kcal/mol  (addition)


C#CC#CONC=N
→ C#CC(=C=O)NC=N: energy change -67 kcal/mol  ([1,3] shift of a group)


CC1=N[C@H](Br)[C@@H]1C
→ C/C=C(C)\N=C\Br: energy change -1 kcal/mol  (ring opening)
→ Br.C=C1N=CC1C: energy change 27 kcal/mol  (loss of hydrogen bromide)
→ C[C@H]1C=N[C@@]1(C)Br: energy change 3 kcal/mol  ([1,3] shift of a group)
→ C/C=C\Br.CC#N: energy change 0 kcal/mol  (retro-[2+2] cycloaddition)


CCC1C(=O)CNC1=S
→ CCC1C(=O)CN=C1S: energy change 10 kcal/mol  ([1,3] hydrogen shift)
→ CCC1=C(S)NCC1=O: energy change 8 kcal/mol  ([1,3] hydrogen shift)
→ C=C.O=C1C=C(S)NC1: energy change 38 kcal/mol  (loss of ethylene)
→ C=C.OC1=CC(=S)NC1: energy change 33 kcal/mol  (loss of ethylene)
→ CCC1=C([S-])[NH2+]CC1=O: energy change 18 kcal/mol  (hydrogen shift)
→ C=[NH+]/C([S-])=C(\C=O)CC: energy change 51 kcal/mol
→ CC/C=C(/O)CN=C=S: energy change 23 kcal/mol


C/C=N/N(C)CBNC
→ C/C=N\BNC.C=NC: energy change -12 kcal/mol
→ C/[C-]=N/[NH+](C)CBNC: energy change 45 kcal/mol  ([1,3] hydrogen shift)
→ C/C=[NH+]/N(C)/C=[BH-]/NC: energy change 46 kcal/mol  ([1,3] hydrogen shift)
→ C=CNN(C)CBNC: energy change 10 kcal/mol  ([1,3] hydrogen shift)
→ B=NC.C/C=N/N(C)C: energy change 32 kcal/mol